[R]COC(=O)OC with acetaldehyde enolate (addition): computed barriers for 5 substituents R (gas phase, electronic energies; relative to the pair in contact; lowest routes found; from a machine-learned potential, ±0.5 kcal/mol)

R = ethynyl: C#CCOC(=O)OC.C=C[O-] → C#CCOC([O-])(OC)OC=C

| R | barrier (kcal/mol) | reaction energy (kcal/mol) |
|---|---|---|
| ethynyl | 2.0 | 0.1 |
| phenyl | 2.2 | -0.1 |
| vinyl | 2.9 | 1.6 |
| cyclopropyl | 4.0 | 2.7 |
| acetyl | 11.8 | 3.6 |